Addition: 10 computed examples (gas phase, electronic energies; relative to separate molecules; closed-shell steps only; ±0.8 kcal/mol)

(reaction energy; kcal/mol)
- O/C=C(\F)S.O=c1[nH]c(P)cs1 → O=C1N[C@@](P)([C@@H](O)C(F)=S)CS1: -25.9
- CC(=S)C(=S)Cl.OCCC(=S)Cl → C=C(SC(S)(Cl)CCO)C(=S)Cl: -11.1
- S=C1CN2C=C(O1)O2.SNC1=CCC1 → SNC1=CC[C@@H]1S[C@@H]1CN2C=C(O1)O2: -18.0
- N=C1C=CC1Br.OCC1NC1=S → N[C@@]1(OC[C@H]2NC2=S)C=C[C@H]1Br: -14.8
- CC(=S)C(=S)Cl.OCCC(=S)Cl → CC(SS/C(Cl)=C/CO)C(=S)Cl: -22.8
- C=C1COC1Cl.CC1(Cl)OP1 → C[C@]1(Cl)OP1[C@]1(C)CO[C@H]1Cl: -34.1
- COCC(=O)O.S=C(Cl)N1CS1 → COCC(=O)OC(S)(Cl)N1CS1: -1.6
- CCSCCF.O=C(O)Br → OC(O)(Br)CCSCCF: -6.4
- N=C1C=CC1Br.OCC1NC1=S → N=C1C[C@@H](SC2=N[C@H]2CO)[C@H]1Br: -20.3
- CC(C#N)CN.CN1CSC1O → C[C@@H](CN)C(=N)O[C@@H]1SCN1C: -1.8